Reactions found by calculation (gas phase, electronic energies; relative to separate molecules; ±0.6 kcal/mol)

C[OH:3].FC(F)(F)C[N:2]=[CH2:1]>>C[O:3][CH2:1][NH:2]CC(F)(F)F
broken O3–H4; formed C1–O3, N2–H4
barrier 42.0 kcal/mol   ΔE = -17.6 kcal/mol

FC(F)(F)C[N:2]=[CH2:1].[CH3:3][OH:4]>>FC(F)(F)C[N:2]([CH2:1][OH:4])[CH3:3]
broken C3–O4; formed C1–O4, N2–C3
barrier 72.3 kcal/mol   ΔE = -21.5 kcal/mol

C[OH:3].FC(F)(F)C[N:2]=[CH2:1]>>C[O:3][N:2](CC(F)(F)F)[CH3:1]
broken O3–H4; formed C1–H4, N2–O3
barrier 94.3 kcal/mol   ΔE = 15.5 kcal/mol

C/[N:2]=[CH:1]/C=O.C[N:3]=[N+]=[N-:4]>>C[N:2]1[CH:1](C=O)[N:3](C)N=[N:4]1
formed C1–N3, N2–N4
barrier 21.1 kcal/mol   ΔE = -13.3 kcal/mol

C/[N:2]=[CH:1]/C=O.C[N:3]=[N+]=[N-:4]>>C[N:2]1[CH:1](C=O)[N:4]=N[N:3]1C
formed C1–N4, N2–N3
barrier 25.2 kcal/mol   ΔE = -1.9 kcal/mol

C[N:3]=[N+]=[N-:4].FC(F)(F)C[N:2]=[CH2:1]>>C[N:3]1N=[N:4][N:2](CC(F)(F)F)[CH2:1]1
formed C1–N3, N2–N4
barrier 20.3 kcal/mol   ΔE = -15.4 kcal/mol

C[N:3]=[N+]=[N-:4].FC(F)(F)C[N:2]=[CH2:1]>>C[N:3]1N=[N:4][CH2:1][N:2]1CC(F)(F)F
formed C1–N4, N2–N3
barrier 28.3 kcal/mol   ΔE = -5.5 kcal/mol

CN=[N+:3]=[N-:4].FC(F)(F)[CH2:2]N=[CH2:1]>>C/N=[N+:3](\[CH2:1]/N=[CH:2]/C(F)(F)F)[NH-:4]
broken C2–H5; formed C1–N3, H5–N4
barrier 51.4 kcal/mol   ΔE = 13.7 kcal/mol

C=CC/[CH:1]=N\[CH3:2].CO[CH:4]=[CH2:3]>>C=CC[CH:1](N=[CH2:2])[CH2:3][CH2:4]OC
broken C2–H5; formed C1–C3, H5–C4
barrier 36.3 kcal/mol   ΔE = -21.2 kcal/mol